Calculated reaction energies (electronic energies, gas phase; reactants and products apart; closed-shell steps only)

C=C(O)C(=O)S.CSC1=CN(C)O1

| product | reaction energy (kJ/mol) | kind |
|---|---|---|
| C=C(O)C(=O)SC1(SC)CN(C)O1 | -97 ± 4 | addition |

C=CC(O)(C=C)/C=C(\S)CC

| product | reaction energy (kJ/mol) | kind |
|---|---|---|
| C=CC(C=C)=CC(=S)CC.O | 10 ± 3 | loss of water |
| C=C[C@@]1(O)[C@H](C(=S)CC)[C@@H]1C | -18 ± 3 |  |
| C=C[C@@]1(O)C=C(CC)S[C@@H]1C | -114 ± 3 |  |
| C=CC(O)(C=C)CC(=S)CC | -27 ± 3 |  |
| C=C=C(C=C)/C=C(\S)CC.O | 66 ± 3 | loss of water |

NOCCCO

| product | reaction energy (kJ/mol) | kind |
|---|---|---|
| C=CCON.O | 53 ± 2 | loss of water |
| NOCCC=O.[H][H] | 99 ± 2 | loss of hydrogen |
| C=O.CCON | 75 ± 2 | loss of formaldehyde |
| CC(O)CON | -9 ± 2 |  |

COC(C)CC(=N)CO

| product | reaction energy (kJ/mol) | kind |
|---|---|---|
| COC(C)/C=C(\N)CO | 21 ± 3 | [1,3] hydrogen shift |
| C=CCC(=N)CO.CO | 80 ± 3 | loss of methanol |
| C=O.COC(C)CC=N | 107 ± 3 | loss of formaldehyde |
| CO.COC(C)CC#N | 45 ± 3 | loss of methanol |